Isomers, calculated energies in kcal/mol (electronic energies, gas phase; best shapes found; machine-learned potential, ±0.6 kcal/mol)

isomer,energy
C=CC(=S)CCNC=O,0.0
C=CC(=S)CC/N=C/O,13.6
C=C=C(S)CCNC=O,19.6
C=C=C1CCNC(O)S1,26.1
C=C=C(CCN)SC=O,29.6